Lowest calculated barriers found (gas phase, no zero-point energy; reactants and products apart; closed-shell steps only; machine-learned potential)

O[C@@]1(Cl)C[C@@H]1F
* Cl.O=C1CC1F, barrier 52.4 ± 0.4 kcal/mol; ΔE 23.0 ± 0.4 kcal/mol  (loss of hydrogen chloride)
* O=C(Cl)CCF, barrier 72.0 ± 0.4 kcal/mol; ΔE -31.7 ± 0.4 kcal/mol

---

N[C@H](Cl)[C@@H](N)O
* Cl.N=CC(N)O, barrier 27.8 ± 0.5 kcal/mol; ΔE 23.8 ± 0.4 kcal/mol  (loss of hydrogen chloride)
* Cl.N/C=C(/N)O, barrier 37.5 ± 0.4 kcal/mol; ΔE 19.1 ± 0.4 kcal/mol  (loss of hydrogen chloride)
* N.NC(Cl)C=O, barrier 45.7 ± 0.4 kcal/mol; ΔE 16.9 ± 0.4 kcal/mol  (loss of ammonia)
* N=CC(N)Cl.O, barrier 63.6 ± 0.4 kcal/mol; ΔE 19.0 ± 0.4 kcal/mol  (loss of water)
* N/C=C(/N)Cl.O, barrier 71.0 ± 0.4 kcal/mol; ΔE 22.1 ± 0.4 kcal/mol  (loss of water)

---

C[C@@H]1C[Si@]1(C)N
* C=C[Si](C)(C)N, barrier 58.2 ± 2.0 kcal/mol; ΔE -20.8 ± 0.4 kcal/mol

---

CC(=O)F.OC1NCCO1
* CC(=O)N1CCOC1O.F, barrier 23.2 ± 0.7 kcal/mol; ΔE -9.6 ± 0.7 kcal/mol
* C[C@@](O)(F)O[C@H]1NCCO1, barrier 40.7 ± 0.8 kcal/mol; ΔE -7.9 ± 0.7 kcal/mol  (addition)
* CC(=O)C1(O)NCCO1.F, barrier 65.3 ± 0.7 kcal/mol; ΔE 0.4 ± 0.7 kcal/mol

---

CO[C@@H]1C[C@](C)(CN)[C@H]1N
* CO[C@@H](C=N)C[C@H](C)CN, barrier 90.0 ± 0.7 kcal/mol; ΔE -1.4 ± 0.7 kcal/mol

---

C=CC1=C(NC)N1O
* C=CC1=NC1(O)NC, barrier 12.8 ± 0.6 kcal/mol; ΔE -52.2 ± 0.6 kcal/mol  ([1,3] shift of a group)
* C=CC1=NC/1=N/C.O, barrier 13.1 ± 0.6 kcal/mol; ΔE -32.5 ± 0.6 kcal/mol  (loss of water)
* C=C/C([C]NC)=N\O, barrier 18.2 ± 0.6 kcal/mol; ΔE -16.1 ± 0.6 kcal/mol  (ring opening)
* CNC1=NC/1=C\CO, barrier 24.9 ± 0.7 kcal/mol; ΔE -46.3 ± 0.6 kcal/mol  ([1,5] shift of a group)
* C=C/C([C]NC)=N/O, barrier 26.9 ± 0.6 kcal/mol; ΔE -14.1 ± 0.6 kcal/mol  (ring opening)